Isomers by computed energy, kcal/mol (electronic energies, gas phase; best shapes found; machine-learned potential, ±0.6 kcal/mol)

isomer,energy
NC1=CCC(O)(Cl)S1,0.0
NC#CCC(O)(S)Cl,34.5
N[C][C@H]1C[C@](O)(Cl)S1,43.4
N[C][C@H]1C[C@@](O)(Cl)S1,43.4